[1,5] hydrogen shift: 9 computed examples (electronic energies, gas phase; closed-shell steps only; machine-learned potential)

reaction energy, barrier in kJ/mol
C=C(/C=C(\O)N(O)CO)CC → CC/C(C)=C/C(=O)N(O)CO: -92 ± 3, 91 ± 3
O/C(C#CBr)=C(/O)CCS → O=C(CCS)C(O)=C=CBr: -78 ± 3, 146 ± 3
C=C1C=NC[C@H](N)[C@@H]1C → CC1=CN=C[C@H](N)[C@@H]1C: -2 ± 3, 274 ± 3
COC1=CC(N)N=C1 → COC1=CN=C(N)C1: -29 ± 2, 136 ± 2
COC(=C=N)/C(F)=C\Br → CO/C(C#N)=C(/F)CBr: -131 ± 3, 252 ± 3
[BH3-][N+]#C/C=C/C(C)=O → BN=C=CCC(C)=O: -62 ± 2, 197 ± 2
C/N=C(C#N)/N=C\N → CN/C(C#N)=N\C=N: 10 ± 2, 37 ± 2
OC1=C(C#CCF)CC=C1 → OC1C=CCC1=C=C=CF: 93 ± 3, 341 ± 3
C=C(N=S)C(C)(CBS)OC → C=[O+]C(C)(CBS)/C(C)=N\[S-]: 80 ± 9, 187 ± 9